Hydrogen transfer between molecules, calculated barrier and reaction energy (electronic energies, gas phase; relative to the pair in contact; products in contact)

barrier, reaction energy in kJ/mol
- COCOCS(C)(=O)=O.C[O-] → CO.COCOC=S(C)(=O)[O-]: 50 ± 3, 12 ± 3
- COCOCOC(C)=O.[OH-] → COCO[CH-]OC(C)=O.O: 27 ± 2, 18 ± 2
- COCOCc1ccco1.[OH-] → COCOCc1[c-]cco1.O: 37 ± 2, 20 ± 2
- COCOCC=O.[OH-] → COCO/C=C/[O-].O: 11 ± 1, -65 ± 1
- COCOCc1ccc(Cl)cc1.[OH-] → COCOCc1c[c-]c(Cl)cc1.O: 52 ± 4, 25 ± 4
- COCOCC=O.[OH-] → COCOC[C-]=O.O: 57 ± 1, 48 ± 1
- COCOCC(C)=O.[OH-] → C=C([O-])COCOC.O: 5 ± 2, -65 ± 2
- COCOCCCl.C[O-] → CO.COCOC[CH-]Cl: 37 ± 3, 34 ± 3
- CCCOCOC.O=[N+]=O → C=[O+]COCCC.O=NO: 169 ± 9, -90 ± 3
- COCOCP(C)C.C[O-] → CO.COCO[CH-]P(C)C: 50 ± 3, 37 ± 3
- CC(=O)[O-].COCOCC(=O)O → CC(=O)O.COCO/C=C(/[O-])O: 39 ± 2, 31 ± 2
- C=C[O-].COCOCC=O → C=CO.COCO/C=C/[O-]: 40 ± 2, 20 ± 2